Isomers, calculated energies in kcal/mol (gas phase, no zero-point energy; best shapes found)

C/C(O)=C(C)/C=C(\C)F  0.0
CC1=C[C@](C)(F)[C@]1(C)O  5.9 ± 0.6
C[C@@]12O[C@]1(C)C[C@]2(C)F  16.3 ± 0.6

C=C(OCBO)/C(F)=N\SF  0.0
OBCOC(=C\F)/C(F)=N\S  0.4 ± 2.1
FC[C@]1([C@H](F)N=S)OBCO1  7.6 ± 2.1
OBCOC(=C\F)/C(F)=[NH+]/[S-]  10.3 ± 2.1
OBCO/C(CF)=C(\F)N=S  12.9 ± 2.1
O/[BH-]=C\O/C(CF)=C(\F)N=[SH+]  24.2 ± 2.1